Computed reactions and their energies (electronic energies, gas phase; products apart; closed-shell steps only; machine-learned potential, ±2 kJ/mol)

reaction, reaction energy (kJ/mol)
C/C=C/C(C)(C)N -> C/C=[C-]/C(C)(C)[NH3+] | 292
C/C=C/C(C)(C)N -> C=C(C)/C=C/C.N | 50
C/C=C/C(C)(C)N -> CCC1NC1(C)C | 38
C/C=C/C(C)(C)N -> CC[C@@H]1C[C@]1(C)N | 31
C/C=C/C(C)(C)N -> C=CC.CC(C)=N | 71